[R]c1ccccn1 with methylborane (addition): computed barriers for 11 substituents R (gas phase, electronic energies; relative to separate molecules; lowest routes found; ±3 kJ/mol)

R = trimethylsilyl: BC.C[Si](C)(C)c1ccccn1 → CBC1C=CCN=C1[Si](C)(C)C

barrier, kJ/mol
BC.Nc1ccccn1 → CBC1C=CCN=C1N: 109
BC.Oc1ccccn1 → CBC1C=CCN=C1O: 120
BC.Clc1ccc(-c2ccccn2)cc1 → CBC1C=CCN=C1c1ccc(Cl)cc1: 121
BC.COc1ccc(-c2ccccn2)cc1 → CBC1C=CCN=C1c1ccc(OC)cc1: 122
BC.ClCc1ccccn1 → CBC1C=CCN=C1CCl: 125
BC.C[Si](C)(C)c1ccccn1 → CBC1C=CCN=C1[Si](C)(C)C: 127
BC.COCc1ccccn1 → CBC1C=CCN=C1COC: 128
BC.C#CCc1ccccn1 → C#CCC1=NCC=CC1BC: 129
BC.FCc1ccccn1 → CBC1C=CCN=C1CF: 131
BC.N#CCc1ccccn1 → CBC1C=CCN=C1CC#N: 132
BC.c1ccncc1 → CBC1C=CCN=C1: 133